Calculated reaction energies (electronic energies, gas phase; reactants and products apart; ±4 kJ/mol)

FCOc1ccc[cH:1][cH:2]1.[O+](=[CH2:3])[O-:4]>>FCOC1=CC=C[C@@H:1]2[C@H:2]1[CH2:3]O[O:4]2
formed C1–O4, C2–C3
ΔE -145 kJ/mol

FCOc1cc[cH:2][cH:1]c1.[O+](=[CH2:3])[O-:4]>>FCOC1=C[C@@H:1]2[C@H:2](C=C1)[O:4]O[CH2:3]2
formed C1–C3, C2–O4
ΔE -134 kJ/mol

FCO[c:1]1cccc[cH:2]1.[O+](=[CH2:3])[O-:4]>>FCO[C@:1]12C=CC=C[C@H:2]1[CH2:3]O[O:4]2
formed C1–O4, C2–C3
ΔE -159 kJ/mol

FCO[c:1]1cccc[cH:2]1.[O+](=[CH2:3])[O-:4]>>FCO[C@:1]12C=CC=C[C@H:2]1[O:4]O[CH2:3]2
formed C1–C3, C2–O4
ΔE -121 kJ/mol

[O+](=[CH2:3])[O-:4].c1ccc(O[CH2:1][F:2])cc1>>O([CH2:3][F:2])[OH:4].c1ccc(O[CH:1])cc1
broken C1–F2, C1–H5; formed F2–C3, H5–O4
ΔE +102 kJ/mol


COCC[C:1](=O)[O:2]C(C)=[O:3].[CH:4]#[N:5]>>COCC[C:1](=O)/[N:5]=[CH:4]\[O:3]C(C)=[O:2]
broken C1–O2; formed C1–N5, O3–C4
ΔE -29 kJ/mol

COCCC(=O)OC(=[O:1])[CH3:2].[CH:3]#[N:4]>>COCCC(=O)OC([O:1][CH:3]=[NH:4])=[CH2:2]
broken C2–H5; formed O1–C3, H5–N4
ΔE +62 kJ/mol

COC[CH2:1]C(OC(C)=O)=[O:2].[CH:3]#[N:4]>>COC/[CH:1]=C(/OC(C)=O)[O:2][CH:3]=[NH:4]
broken C1–H5; formed O2–C3, H5–N4
ΔE +54 kJ/mol